Reactions found by calculation (gas phase, electronic energies)

C=C=C(Cl)[C@]1(C=C)C[N:1]2[O:2][C@@H:3]12 → C=C=C(Cl)C1(C=C)C[NH:1][C:3]1=[O:2] (rearrangement): broken N1-O2, C3-H4; formed N1-H4; barrier 37.9 ± 2.2 kcal/mol, ΔE = -68.0 ± 0.8 kcal/mol

C=C=C(Cl)[C@@]1(C=C)[C@H]2[N:2]([CH2:1]1)[O:3]2 → C=C=C(Cl)[C@@]1(C=C)[C@H]([OH:3])[N:2]=[CH:1]1 (rearrangement): broken C1-H4, N2-O3; formed O3-H4; barrier 49.6 ± 2.2 kcal/mol, ΔE = -42.5 ± 0.8 kcal/mol